Easiest reactions found, calculated (gas phase, electronic energies; relative to separate molecules; products apart, ions in contact; closed-shell steps only; machine-learned potential)

{"reactant": "NC1(F)O[BH-]1[NH+]1C2COC1C2", "reactions_kcal_mol": [{"product": "N[C@@]1(F)OBN[C@H]2C[C@@H]1CO2", "barrier": 44.3, "reaction_energy": -83.4, "error": 0.9}]}

{"reactant": "OOC1(Cl)CNNC1", "reactions_kcal_mol": [{"product": "C=NNCC(=O)Cl.O", "barrier": 28.0, "reaction_energy": -54.8, "error": 2.1, "type": "loss of water"}, {"product": "Cl.OOC1=CNNC1", "barrier": 32.1, "reaction_energy": 20.2, "error": 0.6, "type": "loss of hydrogen chloride"}, {"product": "C=[NH+]NCC(=O)Cl.[OH-]", "barrier": 39.8, "reaction_energy": 32.2, "error": 2.1, "type": "loss of hydroxide"}, {"product": "OOC1(CCl)CNN1", "barrier": 65.6, "reaction_energy": 12.7, "error": 0.6}]}

{"reactant": "C/C(N)=N/C(=O)O", "reactions_kcal_mol": [{"product": "C/C(N)=[NH+]/C(=O)[O-]", "barrier": 33.1, "reaction_energy": 3.6, "error": 0.5, "type": "[1,3] hydrogen shift"}]}

{"reactant": "CN([SiH3])CC#CCC=O", "reactions_kcal_mol": [{"product": "C=C=CCN(C)[SiH3].[C-]#[O+]", "barrier": 46.1, "reaction_energy": -0.9, "error": 0.6, "type": "loss of carbon monoxide"}, {"product": "CN([SiH3])C=C=C1CC1O", "barrier": 56.0, "reaction_energy": 22.2, "error": 0.7}, {"product": "CN([SiH3])Cc1ccco1", "barrier": 58.7, "reaction_energy": -33.2, "error": 0.6}, {"product": "CN([SiH3])CC1=C=CCO1", "barrier": 61.8, "reaction_energy": 32.3, "error": 0.6}, {"product": "CN([SiH3])CC#C/C=C/O", "barrier": 65.1, "reaction_energy": 4.3, "error": 0.6, "type": "[1,3] hydrogen shift"}]}

{"reactant": "C=C=CC(N)(N=C)C(=C)Br", "reactions_kcal_mol": [{"product": "C#CCC/N=C(/N)C(=C)Br", "barrier": 31.2, "reaction_energy": -10.7, "error": 0.7, "type": "[3,3] sigmatropic shift"}, {"product": "C#CCC/N=C(\\N)C(=C)Br", "barrier": 35.1, "reaction_energy": -11.7, "error": 0.7, "type": "[3,3] sigmatropic shift"}, {"product": "C#N.C=C=C/C(N)=C(\\C)Br", "barrier": 38.4, "reaction_energy": -7.7, "error": 0.7, "type": "loss of hydrogen cyanide"}, {"product": "C#CC.C=NC(=N)C(=C)Br", "barrier": 51.0, "reaction_energy": 13.9, "error": 0.7}, {"product": "C=C=CC(=N)C(=C)Br.C=N", "barrier": 60.3, "reaction_energy": 15.7, "error": 0.7}, {"product": "Br.C#CC(N)(C=C=C)N=C", "barrier": 64.8, "reaction_energy": 35.9, "error": 0.7, "type": "loss of hydrogen bromide"}, {"product": "C=C=C[C@@]1(N=C)N[C@@]1(C)Br", "barrier": 75.7, "reaction_energy": 5.2, "error": 0.7}]}

{"reactant": "C=C(OC)C(O)ON", "reactions_kcal_mol": [{"product": "C=C(C=O)OC.NO", "barrier": 47.4, "reaction_energy": 12.8, "error": 0.6}]}

{"reactant": "CCC(Cl)(NC)NS", "reactions_kcal_mol": [{"product": "CC/C(NC)=[NH+]/S.[Cl-]", "barrier": 11.7, "reaction_energy": -0.4, "error": 0.6, "type": "dissociation"}, {"product": "CC/C(=N\\S)NC.Cl", "barrier": 48.4, "reaction_energy": 5.6, "error": 0.6, "type": "loss of hydrogen chloride"}, {"product": "CCC(=N)[NH+](C)S.[Cl-]", "barrier": 55.8, "reaction_energy": 37.7, "error": 0.6, "type": "loss of chloride"}, {"product": "C/C=C(/Cl)NC.NS", "barrier": 70.3, "reaction_energy": 25.1, "error": 0.6}]}

{"reactant": "C/C(=C\\S)CS.SC[Si]1(Cl)CO1", "reactions_kcal_mol": [{"product": "CC1(CS)CC1[SH+][Si]([O-])(Cl)CS", "barrier": 22.2, "reaction_energy": -25.7, "error": 0.9}, {"product": "C[C@@]1(CS)O[Si@](Cl)(CS)C[C@H]1S", "barrier": 37.8, "reaction_energy": -65.5, "error": 0.9}, {"product": "C[C@@H](CS)[C@@H](S)SC[Si@@]1(Cl)CO1", "barrier": 41.8, "reaction_energy": -20.4, "error": 0.9, "type": "addition"}, {"product": "CC(CS)(CS)SC[Si]1(Cl)CO1", "barrier": 46.0, "reaction_energy": -20.2, "error": 0.8, "type": "addition"}, {"product": "CO[Si](Cl)(CS)C/C(=C\\S)CS", "barrier": 50.9, "reaction_energy": -49.1, "error": 0.8}]}

{"reactant": "O=CC1CCOCO1", "reactions_kcal_mol": [{"product": "O=COCC/C=C\\O", "barrier": 61.2, "reaction_energy": -8.9, "error": 0.4}, {"product": "O/C=C1\\CCOCO1", "barrier": 73.5, "reaction_energy": 8.6, "error": 0.3, "type": "[1,3] hydrogen shift"}, {"product": "O=CCCCOC=O", "barrier": 79.2, "reaction_energy": -15.7, "error": 2.0}, {"product": "C=CC(C=O)OCO", "barrier": 83.1, "reaction_energy": 12.6, "error": 0.3}, {"product": "C=O.O=CC1CCO1", "barrier": 86.5, "reaction_energy": 39.0, "error": 0.3, "type": "loss of formaldehyde"}, {"product": "C1=COCOC1.C=O", "barrier": 87.0, "reaction_energy": 28.6, "error": 0.4, "type": "loss of formaldehyde"}, {"product": "O=C=CCCOCO", "barrier": 87.9, "reaction_energy": 8.9, "error": 0.3}]}

{"reactant": "C#CC(C#C)(C=O)C(=C)C", "reactions_kcal_mol": [{"product": "C#CC(=C=CC=O)C(=C)C", "barrier": 45.5, "reaction_energy": -15.5, "error": 0.4, "type": "[1,3] shift of a group"}, {"product": "C#CC(=C=C)C=O.C=C=C", "barrier": 62.8, "reaction_energy": 27.6, "error": 0.5}, {"product": "C#CC1(C#C)COCC1=C", "barrier": 75.6, "reaction_energy": 2.6, "error": 2.0}]}

{"reactant": "NC(=O)C(=S)CNS", "reactions_kcal_mol": [{"product": "N/C(O)=C1\\CNSS1", "barrier": 33.2, "reaction_energy": 0.9, "error": 0.6}, {"product": "N/C(O)=C(\\[S-])CN=[SH+]", "barrier": 33.5, "reaction_energy": 32.2, "error": 0.6, "type": "[1,5] hydrogen shift"}, {"product": "C=C(S)C(N)=O.N=S", "barrier": 37.3, "reaction_energy": 35.6, "error": 2.1}, {"product": "N=C(O)C(=S)CNS", "barrier": 51.5, "reaction_energy": 15.9, "error": 0.6, "type": "[1,3] hydrogen shift"}]}

{"reactant": "C[C@@H]1CC(=O)OC(=C=O)[C@H]1C", "reactions_kcal_mol": [{"product": "C[C@H](C=C=O)[C@H](C)C(=O)C=O", "barrier": 65.8, "reaction_energy": 11.0, "error": 0.5}, {"product": "CC(=C=C=O)C(C)CC(=O)O", "barrier": 76.6, "reaction_energy": 2.5, "error": 0.5}]}